Lowest calculated barriers found (gas phase, no zero-point energy; products apart; closed-shell steps only)

C/C=C(\C)NC(C)C

| product | barrier (eV) | reaction energy (eV) | kind |
|---|---|---|---|
| CC/C(C)=N/C(C)C | 2.60 ± 0.02 | -0.21 ± 0.02 | [1,3] hydrogen shift |

CC(=O)N1SCNCC1=S

| product | barrier (eV) | reaction energy (eV) | kind |
|---|---|---|---|
| CC(=O)N1SCNC=C1S | 1.93 ± 0.03 | -0.10 ± 0.03 |  |
| C=NCC(=S)[NH+]([S-])C(C)=O | 2.17 ± 0.03 | 1.70 ± 0.03 |  |
| C/C(O)=N/C(=S)CNC=S | 2.46 ± 0.03 | -0.62 ± 0.03 |  |
| C=C(O)N1SCNCC1=S | 3.27 ± 0.03 | 0.83 ± 0.03 | [1,3] hydrogen shift |

C[C@H]1[C@H]2N=CO[C@@H]1NO2

| product | barrier (eV) | reaction energy (eV) | kind |
|---|---|---|---|
| C/C=C/NO/C=N\C=O | 2.10 ± 0.03 | 0.68 ± 0.03 |  |
| C[C@@H]1C=NO[C@@H]1NC=O | 2.75 ± 0.03 | -0.69 ± 0.03 |  |

OC/C=C/OCB(O)O

| product | barrier (eV) | reaction energy (eV) | kind |
|---|---|---|---|
| OCCC1OCB(O)O1 | 2.01 ± 0.03 | -0.36 ± 0.03 |  |
| C=COCB(O)O.C=O | 3.26 ± 0.03 | 0.86 ± 0.03 | loss of formaldehyde |
| OCC1[CH-][OH+]CB(O)O1 | 3.35 ± 0.03 | 3.01 ± 0.03 |  |
| OB(O)COC1CCO1 | 3.40 ± 0.03 | 0.21 ± 0.03 |  |
| OB(O)COCC1CO1 | 3.52 ± 0.03 | 0.60 ± 0.03 |  |
| OB(O)CO[C@H]1C[C@@H]1O | 3.54 ± 0.09 | 0.53 ± 0.03 |  |
| C#CCO.OCB(O)O | 3.73 ± 0.03 | 1.42 ± 0.03 |  |